Isomers, calculated energies in eV (gas phase, electronic energies; best shapes found; machine-learned potential)

| isomer | energy |
|---|---|
| CCC[C@@H]1OP(C)[C@H]1C | 0.00 |
| CCCC(=O)C(C)PC | 0.00 |
| CCC/C(O)=C(\C)PC | 0.37 ± 0.03 |
| CC/C=C(\O)C(C)PC | 0.59 ± 0.03 |
| CCC[C@@]1(O)[C@H](C)P1C | 0.65 ± 0.03 |
| CCC[C@@]1(O)[C@@H](C)P1C | 0.67 ± 0.03 |

| isomer | energy |
|---|---|
| C=CC1=C(CO)CSCN1 | 0.00 |
| C=NC1=C(CS)COC1C | 0.35 ± 0.03 |
| C=NC(=C\C)/C(=C/O)CS | 0.62 ± 0.03 |
| C=C[C@@H](N=C)[C@]1(CO)CS1 | 0.77 ± 0.03 |
| C=C/C(N=C)=C(\CO)CS | 0.85 ± 0.03 |
| C=C/C(=N/CS)C(=C)CO | 0.94 ± 0.03 |
| C=N/C(=C/CO)C(=C)CS | 0.97 ± 0.03 |
| C=C[C@@H](N=C)[C@@]1(CS)CO1 | 1.44 ± 0.03 |

| isomer | energy |
|---|---|
| CC1=C[C@@](C)(Br)S[C@@H]1C | 0.00 |
| CC1=C(Br)[C@@H](C)S[C@@H]1C | 0.04 ± 0.03 |
| C/C=C(/C)[C@@]1(Br)S[C@@H]1C | 0.86 ± 0.03 |

| isomer | energy |
|---|---|
| CC1=C(C2=CN=CCC2)C1 | 0.00 |
| C[C@@]12CC1=C1C=N[C@@H](C1)C2 | 0.62 ± 0.03 |
| C=C/N=C\C(=C)C1=C(C)C1 | 1.04 ± 0.03 |

| isomer | energy |
|---|---|
| CN[C@@]1(Cl)CCC[C@H]1C | 0.00 |
| CCCC(C)/C(Cl)=N/C | 0.38 ± 0.03 |
| CCCC(C)/C(Cl)=N\C | 0.61 ± 0.03 |
| C=CCC(C)[C-](Cl)[NH2+]C | 3.34 ± 0.03 |

| isomer | energy |
|---|---|
| C=C=C=CCCO | 0.00 |
| CC#CC1CCO1 | 0.07 ± 0.01 |
| C=C=C=COCC | 0.20 ± 0.01 |

| isomer | energy |
|---|---|
| C1=C2CCSB2CC1 | 0.00 |
| B1CCC2SCC=C12 | 1.25 ± 0.02 |
| B1CC[C@@H]2SC=C[C@@H]12 | 1.59 ± 0.02 |
| S=CCC1=CCCB1 | 1.79 ± 0.02 |
| S[C@@H]1C[C@@]12BCC=C2 | 2.18 ± 0.02 |
| B1=C2CCSC2CC1 | 2.80 ± 0.02 |
| B/C(=C\C=C)CC=S | 2.94 ± 0.02 |

| isomer | energy |
|---|---|
| CC1(C)C=CC(F)(Cl)C1 | 0.00 |
| CC1(C)CC(F)=C(Cl)C1 | 0.16 ± 0.03 |
| C[C@]12C[C@@H](F)[C@](Cl)(C1)C2 | 0.41 ± 0.03 |
| C=C(F)C1(Cl)CC1(C)C | 1.16 ± 0.03 |

| isomer | energy |
|---|---|
| COC(C)(O)C(C)=O | 0.00 |
| C=C(O)C(C)(O)OC | 0.51 ± 0.01 |
| CO[C@@]1(C)O[C@@]1(C)O | 0.73 ± 0.01 |

| isomer | energy |
|---|---|
| CP1N(S)CC1(F)C#N | 0.00 |
| CP1N2CC1(F)C(=N)S2 | 0.21 ± 0.03 |
| C[PH]12SN1CC2(F)C#N | 0.99 ± 0.03 |
| C=PN(S)CC(F)=C=N | 1.48 ± 0.03 |